Isomers, calculated energies in kcal/mol (gas phase, no zero-point energy; best shapes found; from a machine-learned potential)

isomer,energy
C=C(CC#CS)C(=O)CC,0.0
C=C1CC(=C=S)C1(O)CC,4.4 ± 0.7
C=C(CC#CS)/C(O)=C/C,9.5 ± 0.7
CC[C@]12O[C@@]1(C)CC2=C=S,13.9 ± 0.7

isomer,energy
CC1CC(=O)CC1=O,0.0
CC(C)C(=O)C=C=O,14.2 ± 0.3
CC(C)C1=CC(=O)O1,28.1 ± 0.3
CC(C)=C(O)C=C=O,28.6 ± 0.3
CC(C)C(O)=C=C=O,31.8 ± 0.3
CC1(C)O/C1=C/C=O,41.9 ± 0.3
CC(C)C(=O)C#CO,50.5 ± 0.3

isomer,energy
CC1C([SiH3])=CC(N)=C1O,0.0
C/C=C(\O)C(N)C#C[SiH3],27.4 ± 0.7
C/C=C(\O)C1N/C1=C/[SiH3],38.3 ± 0.7
C/C=C1\O[C@H]([SiH3])[C-]2[NH2+][C@@H]12,73.6 ± 0.7

isomer,energy
CSc1oc(CO)nc1N,0.0
CSC1=C(N)N/C(=C/O)O1,26.9 ± 0.7
CSC1=C([NH-])[NH2+]/C(=C/O)O1,70.9 ± 0.7